Isomers, calculated energies in kJ/mol (gas phase, no zero-point energy; best shapes found; ±1.7 kJ/mol)

| isomer | energy |
|---|---|
| CC(C)=C1C[C@H](O)C[C@H]1C | 0 |
| C=C1[C@H](C)C[C@H](O)C1(C)C | 3 |
| C=C(C)[C@H]1COCC[C@H]1C | 39 |
| C=C(C)C(=C)C(C)CCO | 78 |
| CC1=C(C(C)CCO)CC1 | 110 |